Easiest reactions found, calculated (gas phase, electronic energies; products apart; from a machine-learned potential, ±0.6 kcal/mol)

reaction, barrier, reaction energy (kcal/mol)
N#CC1=C(NCO)N1 >> N#CC(=N)[C]NCO  20.5  -16.8
N#CC1=C(NCO)N1 >> N#CC1N=C1NCO  24.2  -33.9
N#CC1=C(NCO)N1 >> C=O.N#CC1NC1=N  28.1  -7.0
N#CC1=C(NCO)N1 >> C=NC1=C(C#N)N1.O  55.2  19.5
N#CC1=C(NCO)N1 >> C=O.N#CC1=C(N)N1  60.9  18.6